Lowest calculated barriers found (electronic energies, gas phase; products apart; ±0.4 kcal/mol)

{"reactant": "CN(C)C=C=O", "reactions_kcal_mol": [{"product": "C=[N+](C)/C=C/[O-]", "barrier": 33.3, "reaction_energy": 8.2, "type": "[1,4] hydrogen shift"}, {"product": "C#CO.C=NC", "barrier": 65.1, "reaction_energy": 40.7}]}